Isomers, calculated energies in kJ/mol (gas phase, electronic energies; best shapes found; machine-learned potential, ±3 kJ/mol)

isomer,energy
C=C(C)c1cc[nH]n1,0
C=C(C)c1ccn[nH]1,2
CC(C)=C1C=CN=N1,83
C=C(C)C(=N)C=C=N,116
C=C(C)c1c[c-][nH+][nH]1,213

---

isomer,energy
CS(=O)(=O)c1cc(CC#N)n[nH]1,0
CS(=O)(=O)c1cc(CC#N)[nH]n1,7
C=S(=O)(O)c1cc(CC#N)[nH]n1,204

---

isomer,energy
C[C@@]1(O)CCO[C@](N)(Cl)O1,0
CC(=O)CCOC(N)(O)Cl,16
CC(O)(CCO)OC(=N)Cl,50
CC(O)(O)CCOC(=N)Cl,51

---

isomer,energy
COC(=O)c1cc(SC)n[nH]1,0
COC(=O)c1cc(SC)[nH]n1,15
CSC1=NNC2(COC2=O)C1,112
COC(=O)C1C=C(SC)N=N1,141